Calculated reactions, lowest barriers found (gas phase, no zero-point energy; reactants and products apart; closed-shell steps only)

reactant: C=C1NCON1.CC=C=C(F)S
product: CC(/C=C(\F)S)CC1=NOCN1
barrier: 19.4 ± 0.8 kcal/mol
reaction energy: -58.0 ± 0.8 kcal/mol

reactant: CC[C@]1(N)CC[C@]1(Br)OC
product: CCC1=CCC1(Br)OC.N
barrier: 72.2 ± 0.7 kcal/mol
reaction energy: 21.3 ± 0.7 kcal/mol

reactant: CC[C@]1(N)CC[C@]1(Br)OC
product: C/C=C1/CCC1(Br)OC.N
barrier: 76.8 ± 0.7 kcal/mol
reaction energy: 19.4 ± 0.7 kcal/mol

reactant: CC[C@]1(N)CC[C@]1(Br)OC
product: CCC(=N)CCC(Br)OC
barrier: 88.1 ± 0.7 kcal/mol
reaction energy: -5.7 ± 0.7 kcal/mol

reactant: CC[C@]1(N)CC[C@]1(Br)OC
product: CCC(=N)C(Br)(CC)OC
barrier: 88.4 ± 0.7 kcal/mol
reaction energy: -6.0 ± 0.7 kcal/mol

reactant: N#C/N=C(/ON=S)C1=NC1
product: N#CCN=S.N#CN=C=O
barrier: 25.7 ± 0.7 kcal/mol
reaction energy: -60.4 ± 2.1 kcal/mol

reactant: N#C/N=C(/ON=S)C1=NC1
product: C=N[C]/C(=N\C#N)ON=S
barrier: 44.8 ± 0.8 kcal/mol
reaction energy: 1.7 ± 0.7 kcal/mol